[R]COC(=O)OC (loss of carbon dioxide): computed barriers for 8 substituents R (electronic energies, gas phase; products apart; closed-shell steps only; lowest routes found)

R = ethyl: CCCOC(=O)OC → CCCOC.O=C=O

barrier, reaction energy (kcal/mol)
chloro: 71.7 ± 0.5, -4.5 ± 0.5
H: 73.8 ± 0.3, 0.1 ± 0.2
ethyl: 69.6 ± 0.3, -0.1 ± 0.3
bromo: 76.4 ± 0.5, -5.0 ± 0.5
fluoro: 72.2 ± 0.5, -4.2 ± 0.5
acetyl: 76.8 ± 0.4, -0.8 ± 0.4
methoxycarbonyl: 71.5 ± 0.4, -0.4 ± 0.4
formyl: 75.8 ± 0.3, -1.0 ± 0.3